Loss of acetylene: 6 computed examples (electronic energies, gas phase; products apart, ions in contact; closed-shell steps only; machine-learned potential)

barrier, reaction energy in eV
C#CC(O)NCC → C#C.CC/N=C\O: 2.56 ± 0.02, 0.55 ± 0.02
C=CC/C=C\C(=O)Cc1ccc(C#N)cc1 → C#C.C=CCC(=O)Cc1ccc(C#N)cc1: 3.03 ± 0.05, 1.71 ± 0.05
C=CC/C(=C/C)CCO → C#C.C=C(CC)CCO: 3.14 ± 0.02, 1.70 ± 0.02
C=CC/C=C\C(=O)CO → C#C.C=CCC(=O)CO: 3.16 ± 0.02, 1.74 ± 0.02
C=CC/C(Br)=C(\C)Cl → C#C.C=C(Br)C(C)Cl: 3.16 ± 0.02, 1.67 ± 0.02
C=CC/C(F)=[O+]/C(C)(C)C → C#C.C=C(F)[OH+]C(C)(C)C: 3.21 ± 0.03, 2.50 ± 0.03